Easiest computed reactions found for [N-]=[N+]=NC(=O)CC(F)F, by partner (electronic energies, gas phase; relative to separate molecules; from a machine-learned potential, ±4 kJ/mol)

| partner | products | barrier (kJ/mol) | reaction energy (kJ/mol) |
|---|---|---|---|
| formonitrile oxide | [N-]=[N+]=NC1(CC(F)F)OC=NO1 | 83 | -108 |
| cyclopentadiene | O=C(CC(F)F)N1N=N[C@@H]2CC=C[C@@H]21 | 91 | -124 |
| imidazole | O=C(CC(F)F)N1N=N[C@@H]2N=CN[C@@H]21 | 112 | -52 |
| methyl vinyl ether | COC1CN(C(=O)CC(F)F)N=N1 | 116 | -116 |
| pyrrole | O=C(CC(F)F)N1N=N[C@@H]2NC=C[C@@H]21 | 128 | -38 |